Computed barriers and reaction energies (electronic energies, gas phase; relative to separate molecules; products in contact; closed-shell steps only; ±0.02 eV)

reactant: C=CC[CH:2]([CH3:1])[Br:3].O[NH2:4]
product: C=CC[CH:2]=[CH2:1].O[NH3+:4].[Br-:3]
bonds: broken C1–H5, C2–Br3; formed H5–N4
barrier: 1.87 eV
reaction energy: 0.27 eV

reactant: CC(Br)C[CH:1]=[CH2:2].N[OH:3]
product: C[C@H](Br)C[C@H:1]([CH3:2])[O:3]N
bonds: broken O3–H4; formed C1–O3, C2–H4
barrier: 2.33 eV
reaction energy: -0.82 eV

reactant: CC(Br)C[CH:1]=[CH2:2].N[OH:3]
product: CC(Br)C[CH2:1][CH2:2][O:3]N
bonds: broken O3–H4; formed C1–H4, C2–O3
barrier: 2.43 eV
reaction energy: -0.74 eV